Easiest reactions found, calculated (gas phase, electronic energies; reactants and products apart; closed-shell steps only; from a machine-learned potential)

CC/C=N\C(C=O)CC

| product | reaction energy (kcal/mol) | barrier (kcal/mol) |
|---|---|---|
| CCC1=NC(CC)OC1 | -13.2 ± 0.6 | 48.4 ± 0.6 |
| C=C.CCC/N=C/C=O | +25.1 ± 0.6 | 54.5 ± 0.6 |
| C=C.CC/C=N\C=C\O | +33.2 ± 0.6 | 57.8 ± 0.7 |
| CC/C=N\C(=C\O)CC | +7.8 ± 0.6 | 71.3 ± 0.6 |
| CC/C=[NH+]\C(=C/[O-])CC | +11.9 ± 0.6 | 71.5 ± 0.7 |
| C/C=C/N=C/C=O.CC | +16.8 ± 0.6 | 75.5 ± 0.7 |
| C/C=C\N=C\C=O.CC | +17.0 ± 0.6 | 76.5 ± 2.1 |

---

C[C@@H]1NCN(O)[C@@H](C)[C@@H]1Cl

| product | reaction energy (kcal/mol) | barrier (kcal/mol) |
|---|---|---|
| CC1=CC(C)NCN1O.Cl | +16.5 ± 0.7 | 57.2 ± 0.7 |
| C[C@@H]1N=CN[C@@H](C)[C@H]1Cl.O | -32.2 ± 0.7 | 63.6 ± 0.7 |
| C=C[C@H](Cl)[C@H](C)NCNO | +23.5 ± 0.7 | 76.4 ± 0.7 |
| CN[C@@H](C)[C@@H](Cl)[C@H](C)N=O | +24.5 ± 0.7 | 105.8 ± 0.7 |

---

OC[C@@]12CC[C@@H](CN1)C2

| product | reaction energy (kcal/mol) | barrier (kcal/mol) |
|---|---|---|
| NCC1CC=C(CO)C1 | +8.9 ± 0.6 | 75.5 ± 0.7 |
| CC1CC/C(=C/O)NC1 | +4.2 ± 0.6 | 88.4 ± 2.1 |
| CC1CCC(CO)=NC1 | -1.8 ± 0.6 | 103.8 ± 0.6 |
| C=NC1(CO)CCCC1 | +11.4 ± 0.6 | 111.0 ± 0.6 |

---

C[C@@H]1C=C(CO)[C@H]1C

| product | reaction energy (kcal/mol) | barrier (kcal/mol) |
|---|---|---|
| C/C=C(/C=C/C)CO | -9.4 ± 0.3 | 33.5 ± 0.3 |
| C/C=C\C(=C/C)CO | -7.7 ± 0.3 | 43.6 ± 0.4 |
| C=C1C=C(C)C1C.O | +7.6 ± 0.3 | 83.9 ± 0.3 |

---

CC(S)ON=S.CNCSCN

| product | reaction energy (kcal/mol) | barrier (kcal/mol) |
|---|---|---|
| CNCSCNSNOC(C)S | -12.2 ± 0.8 | 31.3 ± 0.8 |

---

CC(O)([SiH3])OC#N

| product | reaction energy (kcal/mol) | barrier (kcal/mol) |
|---|---|---|
| CC(=O)[SiH3].N=C=O | -12.2 ± 0.5 | 12.9 ± 0.5 |
| C=C(O)[SiH3].N=C=O | -6.7 ± 0.5 | 23.4 ± 0.5 |
| CC(O)([SiH3])N=C=O | -22.2 ± 0.5 | 24.4 ± 0.5 |
| CC(O)=[SiH2].N=C=O | +13.9 ± 0.5 | 36.7 ± 0.5 |

---

ClC1=NNC1

| product | reaction energy (kcal/mol) | barrier (kcal/mol) |
|---|---|---|
| C=C(Cl)N=N | -4.9 ± 0.4 | 33.2 ± 0.4 |
| ClC1[CH-][NH+]=N1 | +29.4 ± 0.4 | 54.0 ± 0.4 |

---

C=C(CC)C(=O)OBO

| product | reaction energy (kcal/mol) | barrier (kcal/mol) |
|---|---|---|
| CCC1CB(O)OC1=O | -22.8 ± 0.6 | 58.1 ± 0.7 |
| CCC1(C)OBOC1=O | -7.7 ± 0.6 | 63.2 ± 0.6 |
| CCC(C)=C=O.O=BO | +29.6 ± 0.6 | 63.3 ± 0.6 |
| CCC1=C(OBO)OC1 | +41.1 ± 0.6 | 63.8 ± 0.6 |
| CC1C/C1=C(/O)OBO | +43.4 ± 0.6 | 80.4 ± 2.1 |
| C/C=C1/CC1(O)OBO | +47.7 ± 0.6 | 82.9 ± 2.1 |